Calculated reaction path (gas phase, no zero-point energy; from a machine-learned potential, ±0.6 kcal/mol)

O=C[N+](=O)[O-].[Br-] → O=[NH+][O-].[Br-].[C-]#[O+] (loss of carbon monoxide)

Start (Å)
C -0.69 -0.27 0.26
O -1.78 0.07 -0.08
N 0.48 -0.11 -0.74
O 0.40 0.72 -1.62
O 1.37 -0.95 -0.62
H -0.38 -0.97 1.02
Br 0.50 1.38 1.96

Saddle point (Å), 20 kcal/mol above the start
C -0.78 0.11 0.32
O -1.74 -0.51 0.29
N 0.67 -1.10 -0.69
O 0.24 -2.15 -1.20
O 1.87 -0.81 -0.77
H -0.14 1.57 0.79
Br 0.22 2.97 1.29

Product (Å), -11 kcal/mol from the start
C -2.85 -0.08 0.71
O -2.86 -1.10 0.21
N 1.25 -0.31 -0.44
O 0.20 -0.95 -0.50
O 2.33 -0.70 -0.86
H 1.20 0.67 0.01
Br 1.07 2.54 0.90

Bond lengths, start to saddle to product (Å; atoms in order): C1–N3 1.55, 2.14, 4.26; C1–H6 1.09, 1.66, 4.18; N3–H6 2.14, 3.16, 1.08


CC1(C)CO/C(=N\CO)O1 → C=O.CC1(C)COC(=N)O1 (loss of formaldehyde)

Start (Å)
C 2.12 1.43 -0.80
C 0.69 1.05 -0.47
C -0.32 1.88 -1.25
C 0.38 1.03 1.02
O -0.54 -0.05 1.14
C -0.33 -0.89 0.09
N -0.82 -2.04 -0.06
C -1.63 -2.59 1.00
O -1.25 -3.93 1.23
O 0.51 -0.34 -0.81
H 2.32 2.45 -0.47
H 2.29 1.37 -1.87
H 2.81 0.76 -0.29
H -0.19 2.94 -1.03
H -1.33 1.59 -0.98
H -0.18 1.72 -2.32
H 1.27 0.82 1.61
H -0.10 1.94 1.37
H -2.68 -2.54 0.68
H -1.52 -2.07 1.95
H -1.11 -4.32 0.37

Saddle point (Å), 47 kcal/mol above the start
C 2.17 1.15 -0.69
C 0.68 0.97 -0.49
C -0.15 1.80 -1.45
C 0.23 1.13 0.96
O -0.79 0.13 1.10
C -0.57 -0.79 0.15
N -1.20 -1.90 0.09
C -1.71 -2.72 1.30
O -1.05 -3.84 0.96
O 0.37 -0.43 -0.71
H 2.45 2.18 -0.45
H 2.44 0.95 -1.72
H 2.73 0.48 -0.04
H 0.08 2.86 -1.32
H -1.21 1.65 -1.26
H 0.07 1.52 -2.47
H 1.03 0.91 1.67
H -0.22 2.09 1.17
H -2.80 -2.74 1.24
H -1.40 -2.21 2.22
H -0.78 -2.95 -0.16

Product (Å), 11 kcal/mol from the start
C 2.24 1.27 -0.78
C 0.75 1.07 -0.62
C -0.06 1.93 -1.57
C 0.27 1.21 0.82
O -0.77 0.23 0.92
C -0.55 -0.70 -0.03
N -1.21 -1.77 -0.08
C -1.94 -3.47 2.13
O -1.43 -4.56 2.18
O 0.44 -0.32 -0.87
H 2.51 2.29 -0.53
H 2.53 1.08 -1.82
H 2.79 0.59 -0.14
H 0.16 2.98 -1.42
H -1.13 1.77 -1.41
H 0.18 1.67 -2.60
H 1.06 0.97 1.54
H -0.15 2.18 1.05
H -2.89 -3.30 1.60
H -1.49 -2.59 2.61
H -0.93 -2.32 -0.88

Changing bonds at start, saddle and product (Å; atoms numbered as listed): N7–C8 1.44, 1.54, 2.88; O9–H21 0.96, 1.45, 3.83; N7–H21 2.34, 1.16, 1.01


CCC1(C)OC[SiH2]S1 → C=C(CC)OC[SiH2]S

Start (Å)
C -1.64 0.27 1.48
C -0.91 -0.68 0.54
C 0.55 -0.29 0.29
C 1.41 -0.38 1.54
O 0.67 1.02 -0.18
C 0.11 1.23 -1.47
Si 0.71 -0.21 -2.57
S 1.27 -1.48 -0.97
H -1.22 0.25 2.48
H -1.58 1.30 1.11
H -2.69 -0.00 1.55
H -1.43 -0.73 -0.42
H -0.92 -1.70 0.94
H 1.39 -1.40 1.93
H 2.43 -0.11 1.29
H 1.03 0.30 2.29
H 0.48 2.20 -1.81
H -0.98 1.27 -1.44
H -0.37 -0.74 -3.42
H 1.85 0.13 -3.43

Saddle point (Å), 47 kcal/mol above the start
C -1.85 0.88 1.36
C -0.99 -0.29 0.89
C 0.44 0.12 0.76
C 1.45 -0.50 1.50
O 0.83 0.92 -0.18
C 0.16 0.90 -1.49
Si 0.88 -0.63 -2.43
S 1.22 -2.20 -1.13
H -1.54 1.23 2.34
H -1.79 1.72 0.67
H -2.89 0.57 1.42
H -1.33 -0.69 -0.06
H -1.04 -1.11 1.61
H 1.47 -1.33 0.50
H 2.44 -0.06 1.46
H 1.17 -1.03 2.40
H 0.46 1.84 -1.94
H -0.92 0.90 -1.36
H -0.11 -0.91 -3.49
H 2.08 -0.08 -3.10

Product (Å), 19 kcal/mol from the start
C -1.87 0.91 1.39
C -0.93 -0.26 1.12
C 0.47 0.19 0.83
C 1.53 -0.14 1.58
O 0.66 1.09 -0.19
C 0.03 0.79 -1.45
Si 0.97 -0.53 -2.41
S 0.74 -2.48 -1.60
H -1.51 1.49 2.24
H -1.93 1.58 0.54
H -2.87 0.55 1.61
H -1.30 -0.86 0.28
H -0.89 -0.93 1.98
H 1.25 -2.14 -0.41
H 2.52 0.23 1.33
H 1.41 -0.76 2.45
H 0.07 1.73 -2.01
H -1.02 0.54 -1.32
H 0.41 -0.61 -3.78
H 2.39 -0.13 -2.46

Changing bonds at start, saddle and product (Å; atoms numbered as listed): C3–S8 1.88, 3.10, 3.62; C4–H14 1.09, 1.29, 2.83; S8–H14 2.91, 1.87, 1.34